Calculated reactions, lowest barriers found (gas phase, no zero-point energy; reactants and products apart; closed-shell steps only)

Reactions of C/N=C/C(C)(CO)CS

| product | barrier (eV) | reaction energy (eV) |
|---|---|---|
| C=O.CN/C=C(\C)CS | 1.55 ± 0.03 | +1.11 ± 0.03 |
| CN[C@H]1OC[C@@]1(C)CS | 2.44 ± 0.03 | +0.49 ± 0.03 |
| CN1CC(C)(CO)CS1 | 3.27 ± 0.03 | +0.16 ± 0.03 |
| C/N=C/C(C)CO.C=S | 3.59 ± 0.03 | +1.34 ± 0.03 |
| C/N=C/C(C)CS.C=O | 4.14 ± 0.03 | +0.94 ± 0.03 |

Reactions of C/C=C1/ON=C(Br)C=C1C

| product | barrier (eV) | reaction energy (eV) |
|---|---|---|
| CC1=CC(Br)=NC(C)C1=O | 1.20 ± 0.09 | -2.20 ± 0.03 |
| CC=C=C(C)/C=C(/Br)N=O | 2.08 ± 0.03 | +1.54 ± 0.03 |
| C[C@H]1[C@]2(C)C=C(Br)N3O[C@]132 | 2.95 ± 0.03 | +2.35 ± 0.03 |
| C=CC1=C(C)CC(Br)=NO1 | 3.38 ± 0.03 | -0.03 ± 0.03 |
| C.C=CC1=C=CC(Br)=NO1 | 4.64 ± 0.03 | +2.51 ± 0.03 |

Reactions of CCC(=O)SC1=CC1C

| product | barrier (eV) | reaction energy (eV) |
|---|---|---|
| C/C=C\[C]SC(=O)CC | 1.23 ± 0.03 | +0.68 ± 0.03 |
| CCC(=O)[C@H]1C(=S)[C@@H]1C | 1.69 ± 0.03 | -0.62 ± 0.03 |
| CC1CC1=S.CC=C=O | 2.49 ± 0.03 | +0.81 ± 0.03 |
| CC1=CC1=S.CCC=O | 2.59 ± 0.03 | +0.75 ± 0.03 |

Reactions of O=C(Cl)/C(Br)=N\OC1[SiH2]S1

| product | barrier (eV) | reaction energy (eV) |
|---|---|---|
| O=CS[SiH2]/N=C(\Br)C(=O)Cl | 1.31 ± 0.03 | -3.18 ± 0.03 |
| O=C(Cl)/C(Br)=N\O[SiH2]C=S | 1.81 ± 0.03 | -0.69 ± 0.03 |
| O=C/C(Br)=N\O[C@H]1S[Si@H]1Cl | 2.22 ± 0.03 | -1.35 ± 0.03 |
| Cl/C(Br)=N\OC1[SiH2]S1.[C-]#[O+] | 2.46 ± 0.03 | +0.25 ± 0.03 |

Reactions of CC/C(CF)=N\C(O)=S

| product | barrier (eV) | reaction energy (eV) |
|---|---|---|
| CCC1(CF)N=C(O)S1 | 1.11 ± 0.03 | +0.13 ± 0.03 |
| C/C=C(CF)\N=C(\O)S | 1.16 ± 0.03 | +0.23 ± 0.03 |
| CC/C(CF)=N\C(=O)S | 1.25 ± 0.03 | -0.13 ± 0.03 |
| CCC(=N)CF.O=C=S | 1.53 ± 0.03 | -0.36 ± 0.03 |

Reactions of BrC1(Br)CC[SiH2]C1

| product | barrier (eV) | reaction energy (eV) |
|---|---|---|
| C=C(Br)CC[SiH2]Br | 2.04 ± 0.02 | -0.57 ± 0.02 |
| Br.BrC1=CC[SiH2]C1 | 2.10 ± 0.02 | +0.73 ± 0.02 |
| Br.BrC1=C[SiH2]CC1 | 2.13 ± 0.02 | +0.70 ± 0.02 |
| BrCC1(Br)C[SiH2]C1 | 3.22 ± 0.02 | +0.61 ± 0.02 |

Reactions of C[C@](F)(C(=O)O)[C@H]1C[C@H]1F

| product | barrier (eV) | reaction energy (eV) |
|---|---|---|
| C=C(C(=O)O)[C@H]1C[C@H]1F.F | 2.61 ± 0.03 | +0.50 ± 0.03 |
| C/C(C(=O)O)=C1\CC1F.F | 2.93 ± 0.03 | +0.82 ± 0.03 |
| C=C(F)CC(C)(F)C(=O)O | 3.07 ± 0.03 | -0.55 ± 0.03 |
| C=C(CF)C(C)(F)C(=O)O | 3.26 ± 0.03 | -0.35 ± 0.03 |
| CC(F)(C(=O)O)C1C=C1.F | 3.44 ± 0.03 | +1.45 ± 0.03 |
| C[C@@H](F)[C@H]1C[C@H]1F.O=C=O | 3.49 ± 0.03 | -0.38 ± 0.03 |

Reactions of C/C(=C\N)SN.SC1=CCSC1

| product | barrier (eV) | reaction energy (eV) |
|---|---|---|
| C[C@](CN)(SN)[C@@H]1CSCC1=S | 1.09 ± 0.04 | -0.76 ± 0.04 |